Computed reactions and their energies (electronic energies, gas phase; reactants and products apart; machine-learned potential)

reaction, reaction energy (kJ/mol)
O=NC(=O)C1(PO)CO1 -> [O-]C1=N[OH+]P(O)C12CO2 | -46 ± 9
O=NC(=O)C1(PO)CO1 -> O=N/C(O)=C1/CO1.O=P | +150 ± 9
O=NC(=O)C1(PO)CO1 -> O=C1N(O)P(O)C12CO2 | -159 ± 9
O=NC(=O)C1(PO)CO1 -> O=NC(=O)/C(CO)=P\O | -74 ± 9
O=NC(=O)C1(PO)CO1 -> O=N[C@@]1(O)OP[C@]12CO2 | +30 ± 9
O=NC(=O)C1(PO)CO1 -> O=CC(PO)C(=O)N=O | -100 ± 9
O=NC(=O)C1(PO)CO1 -> O=NC(=O)/C(CO)=P/O | -94 ± 9
C/C=C\SCO.O=C=C1N=N1 -> C[C@@H]1C(=O)C2=NN2[C@@H]1SCO | -139 ± 4
C/C=C\SCO.O=C=C1N=N1 -> C[C@@H]1[C@H](SCO)C(=O)C2=NN21 | -132 ± 4
C/C=C\SCO.O=C=C1N=N1 -> C=CC(SCO)N1NC1=C=O | -32 ± 3
C=CC(OC(C)=O)OC(=O)CCC(=O)O -> CC(=O)OC/C=C/OC(=O)CCC(=O)O | +11 ± 3
C=CC(OC(C)=O)OC(=O)CCC(=O)O -> C=CC(OC(C)=O)OC(=O)CC.O=C=O | -19 ± 3
C=CC(OC(C)=O)OC(=O)CCC(=O)O -> C=C=O.C=CC(O)OC(=O)CCC(=O)O | +145 ± 3
C=CC(OC(C)=O)OC(=O)CCC(=O)O -> C=CC(O)OC(C)=O.O=C=CCC(=O)O | +153 ± 3
CCC1([SH+]C2=NOC=N[N-]2)CO1 -> CCC1(SC2=NOC=NN2)CO1 | -245 ± 4
CCC1([SH+]C2=NOC=N[N-]2)CO1 -> CCC1(S)CO1.N#C/N=N\C=O | -182 ± 4
CCC1([SH+]C2=NOC=N[N-]2)CO1 -> CC/C(CO)=[S+]\C1=NOC=N[N-]1 | -103 ± 9
C/N=C\c1cn(C)nnc1=S -> C/N=C\C(=C=S)/C=N/C.N#N | -132 ± 3
C/N=C\c1cn(C)nnc1=S -> C=N/C=C1\CN(C)N=NC1=S | +45 ± 3
NCC(C=S)C1=CCNC1 -> N=CC(CS)C1=CCNC1 | -15 ± 3
NCC(C=S)C1=CCNC1 -> NC[C@@]1(C=S)[C@@H]2CNC[C@@H]21 | +15 ± 3